Isomers, calculated energies in kcal/mol (gas phase, no zero-point energy; best shapes found; ±0.6 kcal/mol)

isomer,energy
CC(=N)C(N)=O,0.0
C=C(N)C(N)=O,4.0
C=C(N)C(=N)O,17.2
CC(=[NH2+])C(=N)[O-],27.2
NC1=C(N)OC1,50.4
C=C1NC1(N)O,54.6
N=C1CC1(N)O,55.1
NC1=CC1(N)O,60.6

isomer,energy
CCCC(C)C(=S)Cl,0.0
CCC/C(S)=C(\C)Cl,2.1
CCC/C(C)=C(\S)Cl,4.6

isomer,energy
CO[C@@](C)(C=O)[C@@H](N)S,0.0
CO[C@@H]1SOC[C@@]1(C)N,6.2
CO[C@@]1(C)COS[C@@H]1N,9.4
COC(C)(C=N)COS,25.7

isomer,energy
BN(C)CCl,0.0
C[NH+]1[BH2-]C1Cl,25.6
[BH3-]/[N+](C)=C/Cl,29.9

isomer,energy
CC(C=N)C(N)(N)/N=C/F,0.0
NC1(N)N[C@@H](F)N[C@@H]2C[C@@H]21,0.4
N[C@@H]1C[C@@H]1C(N)(N)/N=C/F,11.1
NC(N)(/N=C/F)[C@H]1[CH-][C@H]1[NH3+],72.6

isomer,energy
C/C(Br)=C(\C)[C@@H]1BS[C@H]1C,0.0
CC1=[S+][BH2-]/C1=C(\C)C(C)Br,17.9
C/C(Br)=C(\C)C12[BH2-][S+]1C2C,18.6
C=C[S+]1[BH2-]/C1=C(\C)C(C)Br,32.6
C=C(Br)/C(C)=C1/[BH2-][SH+]C1C,33.8